Addition, calculated (electronic energies, gas phase; relative to separate molecules; closed-shell steps only; from a machine-learned potential, ±0.8 kcal/mol)

(barrier, reaction energy; kcal/mol)
NC(=O)c1ccccn1.O=CO → NC(=O)C1(OC=O)CC=CC=N1: 54.5, 21.8
C=CO.N#Cc1ccccn1 → N#CC1=C=CC(CCO)C=N1: 107.1, 53.8
C=Cc1ccccn1.N → NC/C=C1/CC=CC=N1: 77.5, 17.6
BO.O=[N+]([O-])c1ccccn1 → O=[N+]([O-])C1=NC(BO)C=CC1: 44.0, -1.8
C=CC=C.COc1ccccn1 → C=C/C=C/[C@H]1C=C[C@H](OC)N=C1: 57.3, 16.8
Fc1ccccn1.c1cc[nH]c1 → F[C@H]1C=C[C@H](c2cc[nH]c2)C=N1: 63.4, 12.2
C#N.CS(=O)c1ccccn1 → CS(=O)C1C=CC(C#N)C=N1: 55.0, 6.8
BO.FC(F)(F)Oc1ccccn1 → BOC1(OC(F)(F)F)C=CCC=N1: 64.4, 18.4
Cl.c1ccncc1 → ClC1C=CN=CC1: 50.3, 14.3
CBC.COCc1ccccn1 → COCC1=CC(B(C)C)C=CN1: 57.5, -3.2
B.FC(F)c1ccccn1 → BC1C=CCC(C(F)F)=N1: 34.8, -4.3
C#N.Fc1ccccn1 → N=Cc1cccc(F)n1: 94.2, -13.1
BO.O=[N+]([O-])c1ccccn1 → O=[N+]([O-])C1=CC(BO)C=CN1: 60.8, -5.5
COC(=O)c1ccccn1.O=CO → COC(=O)C1=CCC(OC=O)C=N1: 71.5, 19.0
Cl.c1ccc(-c2ccncc2)nc1 → ClC1C=C(c2ccncc2)N=CC1: 48.9, 13.7